Calculated reactions, lowest barriers found (gas phase, no zero-point energy; products apart; closed-shell steps only; ±0.03 eV)

Reactant: C[C@@H]1CP(N)[C@H](C=O)O1
Product: C=CCP(N)C(O)C=O
Barrier: 2.73 eV
Reaction energy: +0.47 eV

Reactant: C[C@@H]1CP(N)[C@H](C=O)O1
Product: CC1CP(N)/C(=C\O)O1
Barrier: 2.81 eV
Reaction energy: +0.25 eV

Reactant: C[C@@H]1CP(N)[C@H](C=O)O1
Product: NP1C[C@H]2C[C@@H](O)[C@@H]1O2
Barrier: 3.53 eV
Reaction energy: -0.17 eV

Reactant: C[C@@H]1CP(N)[C@H](C=O)O1
Product: CC(CP=N)OCC=O
Barrier: 3.61 eV
Reaction energy: +1.15 eV

Reactant: C=C(C)C1C(C)=C1SNC
Product: C=C(C)/C=C(/C)[C]SNC
Barrier: 1.22 eV
Reaction energy: +0.26 eV

Reactant: C=C(C)C1C(C)=C1SNC
Product: C=C(C)[C@@H]1C(=S)[C@@H]1C.C=N
Barrier: 1.76 eV
Reaction energy: +0.07 eV